Addition, calculated barrier and reaction energy (electronic energies, gas phase; relative to separate molecules; from a machine-learned potential, ±0.8 kcal/mol)

barrier, reaction energy in kcal/mol
C1CONSC1.N=C(N)C(O)F | NC(N)(C(O)F)N1OCCCS1 | 36.4 | -10.8
C/C(Cl)=C/SS.CC(=O)CO | C=C(Cl)[C@H](SS)[C@](C)(O)CO | 37.1 | -7.2
C=C(N)S.C=C=C/C=C/O | C#C[C@H](/C=C/O)[C@](C)(N)S | 42.2 | -17.5
C=CC(=C)S.CP1CC=CC1 | C=C(S)[C@H](C)[C@@H]1C=CP(C)C1 | 35.7 | -21.0
BSC(N)S.C=C1NC1N | N[C@H](S)SBC[C@@H]1N[C@H]1N | 9.3 | -38.6